Calculated start, saddle point and product (gas phase, electronic energies; ±3 kJ/mol)

CC1=C[C@H](C)[C@]1(S)CO → C/C=C/C(C)=C(/S)CO (ring opening)

Start (Å)
C -0.28 -1.22 2.25
C 0.16 -0.26 1.21
C 0.64 0.99 1.20
C 0.84 1.04 -0.30
C 0.12 2.14 -1.07
C 0.22 -0.41 -0.29
S 1.45 -1.62 -0.89
C -1.11 -0.61 -0.99
O -1.01 -0.53 -2.40
H 0.37 -2.10 2.25
H -1.30 -1.57 2.06
H -0.26 -0.78 3.24
H 0.85 1.72 1.98
H 1.89 1.02 -0.59
H -0.93 2.21 -0.77
H 0.15 1.96 -2.14
H 0.59 3.10 -0.86
H 0.80 -2.71 -0.47
H -1.80 0.18 -0.68
H -1.53 -1.57 -0.68
H -0.29 -1.11 -2.65

Saddle point (Å), 140 kJ/mol above the start
C 0.46 -1.19 2.42
C 0.27 -0.37 1.18
C 0.35 0.99 1.02
C 0.65 1.22 -0.35
C 0.10 2.38 -1.13
C 0.06 -0.86 -0.15
S 0.94 -2.33 -0.64
C -1.24 -0.66 -0.89
O -1.09 -0.40 -2.28
H 1.44 -1.67 2.43
H -0.28 -1.99 2.50
H 0.40 -0.56 3.30
H 0.13 1.76 1.75
H 1.56 0.77 -0.72
H -0.98 2.33 -1.20
H 0.50 2.42 -2.14
H 0.35 3.31 -0.62
H -0.07 -2.96 -1.26
H -1.77 0.18 -0.46
H -1.86 -1.56 -0.76
H -0.39 -0.97 -2.61

Product (Å), -22 kJ/mol from the start
C 1.23 -0.90 1.95
C 0.31 -0.53 0.83
C 0.06 0.92 0.70
C 0.11 1.62 -0.44
C -0.11 3.09 -0.53
C -0.22 -1.44 -0.02
S 0.34 -3.12 0.02
C -1.20 -1.14 -1.11
O -0.59 -1.06 -2.40
H 2.28 -0.75 1.65
H 1.11 -1.94 2.25
H 1.05 -0.26 2.81
H -0.12 1.45 1.63
H 0.34 1.09 -1.37
H -0.94 3.32 -1.20
H 0.77 3.59 -0.93
H -0.33 3.52 0.45
H -0.82 -3.68 -0.32
H -1.67 -0.17 -0.94
H -1.99 -1.90 -1.12
H -0.06 -1.86 -2.50

Changing bonds at start, saddle and product (Å; atoms numbered as listed): C4–C6 1.58, 2.18, 3.10